Easiest reactions found, calculated (gas phase, electronic energies; relative to separate molecules; from a machine-learned potential, ±0.8 kcal/mol)

Reactions of BrC1N=CCO1.CC#CSN
- C=C=C(SN)[C@@H]1CO[C@H](Br)N1: activation energy 32.2 kcal/mol   energy change -21.0 kcal/mol  (addition)
- C/C(=C\SN)N1C=COC1Br: activation energy 37.6 kcal/mol   energy change -33.3 kcal/mol  (addition)